Isomers by computed energy, kJ/mol (electronic energies, gas phase; best shapes found; machine-learned potential, ±3 kJ/mol)

CNC(C)(S)C(=O)O < C[NH2+]C(C)([S-])C(=O)O < CNC1(C)SC1(O)O < CN1C(O)(O)C1(C)S
0, 54, 79, 136

CP(C)(=O)CC(N)(C#N)N=O < CP(C)CC(N)(C#N)ON=O < CP(C)CC(N)(C#N)[N+](=O)[O-] < CP(C)CC(=N)[N+]([O-])(O)C#N
0, 158, 170, 370

COC(N)(C#N)CC(F)F < CO[C@@](N)(C#N)[C@H](F)CF < NC1(CC(F)F)[C]NCO1
0, 35, 114

CC1=NC=C/C(=C/O)C1(S)Cl < C=C1N=CC/C(=C/O)C1(S)Cl < C=C1N=CC/C(=C/O)[C-]1[SH+]Cl
0, 44, 123

CS(=O)(=O)CC(N)C#N < C=S1(=O)CC(N)C(=N)O1 < C=S(=O)(O)CC(N)C#N
0, 178, 193

CO[C@@]1(CN)CC[C@@H](C)C1 < CO/C(=C/CC(C)C)CN < CCC(C)/C=C(\CN)OC
0, 53, 57

C=C/C(=C\N)CCS < C=CC1(CN)CCS1 < C/C=C(/CN)CC=S < C[C@@H]1NC[C@]12CCS2
0, 20, 29, 48

N=C1CSCC1N < CSCC(N)C#N < CSC(C#N)CN < CNC(C#N)CS
0, 12, 17, 37

N[C@@]1(F)CN=C(Cl)[C@@H]1S < N[C@@]1(F)CN[C@]2(Cl)S[C@H]12 < N=C(F)CN/C(Cl)=C\S < F[C@@]12CN[C@@](Cl)(N1)[C@@H]2S
0, 39, 77, 117

C/C=C1\CC(C#N)N1 < CC#CCC(N)C#N < CC#CCC(=N)C=N < CC1=CCC(N)=C=N1
0, 14, 52, 127